Computed reactant, transition state and product (gas phase, no zero-point energy; ±0.6 kcal/mol)

C[SiH2]C1(S)CCC=C1O → C[SiH2]C1=C(O)C=CC1.S (loss of hydrogen sulfide)

21
reactant, positions in Å
C -1.41 1.79 -2.04
Si -1.63 0.58 -0.64
C -0.02 -0.33 -0.20
S 0.75 -0.85 -1.78
C -0.29 -1.51 0.76
C 0.93 -1.58 1.69
C 1.47 -0.18 1.64
C 0.94 0.49 0.61
O 1.18 1.76 0.19
H -1.14 1.26 -2.96
H -2.33 2.34 -2.23
H -0.61 2.49 -1.81
H -2.62 -0.46 -0.99
H -2.07 1.25 0.60
H 1.73 -1.59 -1.23
H -0.49 -2.43 0.22
H -1.17 -1.28 1.37
H 1.67 -2.31 1.33
H 0.65 -1.89 2.69
H 2.22 0.21 2.31
H 1.86 2.15 0.74

21
transition state, 44.7 kcal/mol above the reactant
C -1.09 1.57 -2.14
Si -1.77 0.54 -0.75
C -0.43 0.02 0.45
S 1.03 -1.34 -1.43
C -0.42 -1.25 1.24
C 1.07 -1.38 1.54
C 1.52 -0.03 1.64
C 0.66 0.77 0.89
O 0.84 2.07 0.54
H -0.32 1.02 -2.67
H -1.88 1.83 -2.84
H -0.66 2.49 -1.74
H -2.42 -0.70 -1.22
H -2.78 1.31 0.01
H 1.08 -2.68 -1.45
H -0.86 -2.10 0.72
H -0.95 -1.08 2.18
H 1.37 -1.61 0.34
H 1.44 -2.14 2.22
H 2.48 0.28 2.03
H 1.75 2.32 0.72

21
product, 10.2 kcal/mol relative to the reactant
C -1.29 1.63 -1.97
Si -1.91 0.67 -0.50
C -0.52 0.07 0.57
S 1.32 -1.55 -1.87
C -0.49 -1.24 1.32
C 0.85 -1.26 1.99
C 1.51 -0.12 1.71
C 0.66 0.69 0.84
O 1.02 1.91 0.36
H -0.63 1.02 -2.58
H -2.13 1.95 -2.59
H -0.74 2.51 -1.64
H -2.67 -0.53 -0.93
H -2.84 1.51 0.29
H 2.12 -2.58 -2.17
H -0.61 -2.09 0.64
H -1.30 -1.31 2.05
H 1.66 -1.59 -0.57
H 1.21 -2.06 2.62
H 2.49 0.16 2.04
H 1.91 2.11 0.64

Changing bonds at start, saddle and product (Å; atoms numbered as listed): C3–S4 1.83, 2.74, 3.46; C6–H18 1.09, 1.25, 2.71; S4–H18 3.55, 1.83, 1.34


C[C@@H](N)[C@](C)(F)C=N → C/C(F)=C\N.CC=N

19
reactant, positions in Å
C 1.85 0.08 -0.88
C 0.61 0.77 -0.34
N -0.27 1.10 -1.45
C -0.08 -0.07 0.77
C -1.32 0.59 1.31
F 0.85 -0.16 1.82
C -0.33 -1.48 0.31
N -1.31 -1.75 -0.45
H 2.51 -0.24 -0.07
H 2.39 0.76 -1.53
H 1.58 -0.80 -1.47
H 0.90 1.70 0.15
H -1.02 1.71 -1.15
H -0.70 0.26 -1.82
H -2.12 0.54 0.57
H -1.12 1.63 1.56
H -1.65 0.07 2.21
H 0.40 -2.21 0.66
H -1.31 -2.74 -0.69

19
transition state, 46.4 kcal/mol above the reactant
C 1.94 0.33 -0.84
C 0.51 0.77 -0.67
N -0.39 0.60 -1.65
C -0.16 -0.30 1.05
C -1.05 0.74 1.64
F 0.94 -0.54 1.83
C -0.62 -1.39 0.34
N -1.62 -1.21 -0.52
H 2.46 0.28 0.11
H 2.46 1.03 -1.49
H 1.97 -0.66 -1.31
H 0.36 1.66 -0.07
H -1.32 -0.19 -1.16
H -0.00 -0.02 -2.36
H -1.88 0.95 0.96
H -0.51 1.66 1.83
H -1.46 0.38 2.59
H -0.03 -2.30 0.35
H -1.77 -2.02 -1.12

19
product, 20.8 kcal/mol relative to the reactant
C 2.00 0.65 -1.18
C 0.62 1.21 -1.20
N -0.36 0.82 -1.93
C -0.31 -0.68 1.49
C -0.98 0.60 1.82
F 0.77 -0.93 2.28
C -0.63 -1.59 0.57
N -1.72 -1.47 -0.31
H 2.24 0.28 -0.18
H 2.73 1.44 -1.41
H 2.11 -0.16 -1.89
H 0.41 2.03 -0.52
H -1.78 -0.56 -0.74
H -0.05 0.05 -2.53
H -1.86 0.73 1.20
H -0.32 1.45 1.68
H -1.29 0.59 2.87
H -0.05 -2.50 0.53
H -1.69 -2.18 -1.03

Changing bonds at start, saddle and product (Å; atoms numbered as listed): C2–C4 1.55, 2.13, 3.41; N3–H13 1.01, 1.31, 2.31; N8–H13 3.54, 1.24, 1.01